Computed activation energies (electronic energies, gas phase; relative to separate molecules; closed-shell steps only; ±0.6 kcal/mol)

# CC1(F)CNCN(O)C1
→ C=C1CNCN(O)C1.F: barrier 60 kcal/mol
→ CC1=CNCN(O)C1.F: barrier 61 kcal/mol
→ CC1=CN(O)CNC1.F: barrier 64 kcal/mol
→ C=NCC(C)(F)CNO: barrier 66 kcal/mol
→ CC1(F)CNCN1CO: barrier 90 kcal/mol
→ CC1(F)CN=CNC1.O: barrier 93 kcal/mol
→ CC(C)(F)CNCN=O: barrier 107 kcal/mol

# C=N/N=C/NC.CON(C)O
→ CN/C=N/NCON(C)OC: barrier 38 kcal/mol

# CCC(CC)(CO)CF
→ C=O.CCC(CC)CF: barrier 95 kcal/mol